Computed reactant, transition state and product (electronic energies, gas phase; machine-learned potential, ±0.6 kcal/mol)

NC1CC(=O)N(O)P1O → C=C(O)N(O)P(O)C=N

16
reactant, positions in Å
N -1.0 -1.6 1.2
C 0.1 -0.7 1.0
C 0.8 -0.8 -0.3
C 0.1 0.0 -1.3
O 0.3 0.0 -2.5
N -0.7 0.9 -0.7
O -1.4 1.8 -1.5
P -0.6 1.0 1.0
O 0.8 1.8 1.2
H -0.7 -2.6 1.3
H -1.7 -1.6 0.4
H 0.7 -0.8 1.9
H 0.9 -1.9 -0.6
H 1.9 -0.5 -0.2
H -1.0 1.6 -2.4
H 0.7 2.7 1.5

16
transition state, 60.7 kcal/mol above the reactant
N -1.1 -1.6 0.5
C -0.5 -0.8 1.2
C 1.6 -0.3 -0.8
C 0.3 0.0 -1.2
O -0.6 -0.7 -1.8
N -0.3 1.2 -0.6
O -1.4 1.7 -1.4
P -0.7 1.1 1.1
O 0.7 1.4 1.9
H -1.0 -2.6 0.6
H -1.2 -1.3 -0.6
H 0.1 -1.2 2.1
H 2.0 -1.2 -1.1
H 2.2 0.5 -0.3
H -1.7 0.9 -1.8
H 0.6 2.3 2.2

16
product, 44.2 kcal/mol relative to the reactant
N -1.2 -1.7 0.7
C -0.7 -0.8 1.6
C 1.7 -0.0 -1.2
C 0.4 -0.0 -1.2
O -0.4 -0.9 -1.9
N -0.4 0.9 -0.5
O -1.2 1.7 -1.3
P -0.7 1.0 1.2
O 0.7 1.2 1.9
H -1.1 -2.6 1.1
H -1.0 -1.3 -1.2
H -0.3 -1.1 2.5
H 2.2 -0.8 -1.7
H 2.2 0.8 -0.7
H -1.9 1.1 -1.6
H 0.8 2.2 2.2

Bond lengths, start to saddle to product (Å; atoms in order): N1–H11 1.01, 1.11, 1.96; C2–C3 1.54, 2.91, 3.74; O5–H11 3.91, 1.46, 0.98


CC(C)(O)OC(O)S → CC(C)(O)OC=O.S (loss of hydrogen sulfide)

18
reactant, positions in Å
C 0.9 1.3 0.6
C 0.3 0.5 -0.5
C -0.4 1.4 -1.5
O 1.4 -0.2 -1.1
O -0.7 -0.5 -0.1
C -0.2 -1.4 0.8
O -0.6 -0.9 2.1
S -1.0 -3.0 0.5
H 1.6 2.0 0.3
H 1.5 0.6 1.3
H 0.1 1.7 1.2
H 0.3 2.1 -1.9
H -0.8 0.7 -2.3
H -1.2 1.9 -1.0
H 1.1 -0.6 -1.9
H 0.8 -1.6 0.8
H -0.6 -1.6 2.7
H -2.2 -2.6 0.5

18
transition state, 29.7 kcal/mol above the reactant
C 1.2 1.8 0.6
C 0.4 0.7 -0.1
C -0.5 1.2 -1.2
O 1.3 -0.2 -0.6
O -0.5 0.1 1.0
C -0.3 -1.1 1.2
O -1.3 -1.8 1.8
S -0.6 -3.2 -0.6
H 1.8 2.3 -0.2
H 1.8 1.4 1.3
H 0.5 2.5 1.0
H 0.0 1.7 -2.0
H -1.1 0.3 -1.6
H -1.3 1.9 -0.8
H 0.8 -1.0 -1.0
H 0.6 -1.5 1.0
H -1.1 -2.7 1.3
H -1.8 -2.8 -1.0

18
product, -6.5 kcal/mol relative to the reactant
C 1.1 1.7 0.5
C 0.3 0.6 -0.1
C -0.5 1.0 -1.3
O 1.3 -0.4 -0.5
O -0.6 -0.0 0.8
C -0.2 -0.7 1.8
O -0.9 -1.4 2.5
S -0.8 -3.2 -0.9
H 1.8 2.1 -0.2
H 1.7 1.3 1.4
H 0.4 2.4 0.9
H 0.2 1.5 -2.1
H -1.0 0.2 -1.7
H -1.2 1.8 -1.0
H 0.8 -1.1 -0.9
H 0.9 -0.6 2.0
H -1.1 -2.9 0.4
H -1.9 -2.5 -1.4

Changing bonds at start, saddle and product (Å; atoms numbered as listed): C6–S8 1.82, 2.78, 3.72; O7–H17 0.96, 1.07, 2.61; S8–H17 2.64, 1.97, 1.34